Loss of methane, calculated (gas phase, no zero-point energy; products apart; closed-shell steps only; machine-learned potential)

reaction energy, barrier in eV
C=C[C@](C)(CF)[C@](C)(S)OC | C.C=CC(C)(CF)C(=S)OC | +0.12 ± 0.03 | 3.72 ± 0.09
CC1=C=C(C)C(C)CC1 | C.CC1=CCC(C)C#C1 | +1.52 ± 0.02 | 4.14 ± 0.09
C=C(C)O[BH2-][O+](C)C(C)(C)N | C.C=C(C)OBOC(C)(C)N | -1.90 ± 0.03 | 2.59 ± 0.03
CC(C)/C(=C\O)NC1=CC1 | C.C/C=C(\C=O)NC1=CC1 | +0.42 ± 0.03 | 2.98 ± 0.03
C=C(O)C#CC(C)/N=C(\C)S | C.C=C(O)C#CC(C)N=C=S | +0.10 ± 0.03 | 3.44 ± 0.04
CC1=C(N(C)CN)C1C | C.C=C1C=C1N(C)CN | +0.97 ± 0.03 | 3.62 ± 0.03
CCN/C(C)=C(/O)SC | C.CC/N=C(\C)C(O)=S | -0.11 ± 0.03 | 2.22 ± 0.09
C/N=C1/CCC1(C)F | C.C=NC1=C(F)CC1 | +1.15 ± 0.02 | 3.86 ± 0.02
C=C(N)C/C(CC)=C(\C)O | C.C=C(N)CC(=C=O)CC | +0.70 ± 0.03 | 3.91 ± 0.03
C[C@H]([C@@H](C)N)[C@H]1CO1 | C.C[C@H](C=N)[C@H]1CO1 | +0.70 ± 0.02 | 3.72 ± 0.09
C[SiH](N)/C(=C\O)CS | C.N=[SiH]/C(=C\O)CS | +1.68 ± 0.02 | 3.63 ± 0.03
C[C@H]1N=CC[C@@H]1Br | BrC1C=CN=C1.C | +1.00 ± 0.02 | 3.49 ± 0.02